Computed reactions, easiest found (gas phase, no zero-point energy; relative to the pair in contact; products in contact; machine-learned potential, ±0.5 kcal/mol)

# CC(Br)B(O)O.[Br-]

| product | barrier (kcal/mol) | reaction energy (kcal/mol) |
|---|---|---|
| Br.C=CB(O)O.[Br-] | 31 | 10 |